Computed activation energies (electronic energies, gas phase; relative to separate molecules; machine-learned potential, ±0.8 kcal/mol)

# C/N=C(\F)N=N.SCC1BC1

| product | barrier (kcal/mol) | kind |
|---|---|---|
| CN/C(F)=N\N[C@H](S)[C@H]1BC1 | 40.9 | addition |